Isomers, calculated energies in eV (gas phase, no zero-point energy; best shapes found; ±0.03 eV)

isomer,energy
C[C@@H]1CC[C@@H]1SC(=O)O,0.00
CC(C=O)CCC(O)=S,0.17
C[C@@H]1CC[C@@H]1OC(=O)S,0.31
C[C@@H]1CC[C@@H]1OC(O)=S,0.66

---

isomer,energy
CCCB1C(C)=CCC1F,0.00
C=C/C(C)=C(/F)BCCC,0.81
CCCBC1(F)CC=C1C,1.40

---

isomer,energy
CC(C)C(C)SC(=S)CO,0.00
CCC(C)(C)SC(=S)CO,0.07
CCC(C)(C)[SH+]C(=S)C[O-],2.89

---

isomer,energy
C=CCC1C=CN=C(C)C1,0.00
C=C(C)N1C=C[C@@H]2C[C@@H]2C1,0.54
C=C/C=C/C/C=N/C(=C)C,0.79
C=CC/C=C/C=N/C(=C)C,0.80
C=C[C@@H]1C[C@@H]1/C=N/C(=C)C,1.16

---

isomer,energy
C=N/C=C(/CN)CO,0.00
C/N=C/C1(CO)CN1,0.28
C=[NH+][C-](/C=N/C)CO,0.80

---

isomer,energy
BrN1C=C[C@H]2C[C@@H]1C2,0.00
C=CC/C=C\C=N\Br,0.05
C=C/C=C/C=C\NBr,0.11
C[C@@H]1C[C@@H]1C=C=NBr,0.65